Calculated relative energies of isomers, kcal/mol (gas phase, no zero-point energy; best shapes found; machine-learned potential, ±0.6 kcal/mol)

CC1(Br)OCC(=N)C1=N < CC(=O)C(=N)C1(Br)CN1 < C[C@@]1(O)N=C1[C@@]1(Br)CN1
0, 17, 48

---

CCSC1(N)CSP1 ≈ CCSC1(PN)CS1 < C=C(N)[S+](CC)P[S-]
0, 0, 10